Isomers by computed energy, kJ/mol (electronic energies, gas phase; best shapes found)

N#CN1CC=NOP1 < N#CN1C/C(=N/O)P1 < N#CN1CC(N=O)P1 < N#C[N+]1=PC(N[O-])C1 < N#C[N+](=P)C/C=N/[O-] < N#C[N+]1=CC(N[O-])P1
0, 93 ± 2, 154 ± 2, 202 ± 9, 233 ± 9, 303 ± 9

O=S(=O)(Cl)Cc1cccs1 < O=S(=O)(Cl)/C=C\C=C/C=S < O=S(O)(Cl)=Cc1cccs1 < O=S(=O)(Cl)CC=C=CC=S < C=S(=O)(Cl)Oc1cccs1 < O=S1(O)(Cl)CC2=C1C=CS2
0, 159 ± 3, 183 ± 3, 198 ± 3, 252 ± 3, 271 ± 3

OC1(S)CNCNO1 < O=C(S)CNCNO < ONCNCC(O)=S < O=NCNC[C-](O)[SH2+]
0, 2 ± 2, 10 ± 2, 386 ± 2

CC1(F)CCC(=S)O1 < CC(=O)CCC(F)=S < C/C(F)=C\CC(=O)S < C=C(F)CCC(=O)S ≈ C/C(F)=C/CC(O)=S < C=C(F)CCC(O)=S < CC(O)(F)CC=C=S
0, 48 ± 2, 63 ± 2, 67 ± 2, 67 ± 2, 74 ± 2, 96 ± 2

CCC(=O)[C@](C)(CC)[C@@H](C)N < C/C=C(\O)[C@](C)(CC)[C@@H](C)N < CC[C@]1(O)N[C@H](C)[C@@]1(C)CC
0, 26 ± 3, 49 ± 3

C=CC1(C)C=CC=N1 < C#C/C=N\C(C)=C/C < C#CC/N=C(/C)C=C
0, 138 ± 2, 150 ± 2

C[C@]1(F)C(O)=CC[C@@H]1O < C/C(F)=C(\O)CCC=O < CC(F)/C(O)=C\CC=O < C[C@@]1(F)[C@@H]2CC[C@@]1(O)O2 < C/C=C(/O)C(C)(F)C=O < C=C[C@H](O)[C@](C)(F)C=O
0, 37 ± 3, 49 ± 3, 52 ± 3, 56 ± 3, 64 ± 3

O=C1CN=C(C(=O)F)O1 < O=C1COC(C(=O)F)=N1 < O=C(F)C(=O)N1CC1=O < O=C(F)C(=O)OC1=NC1
0, 29 ± 3, 152 ± 3, 222 ± 3

CC(=O)/C=C(\C)O < C/C=C/C(=O)CO < CC(O)C#CCO < CC(O)/C=C1\CO1
0, 33 ± 1, 170 ± 1, 187 ± 1

CC1CC(=C=N)CN1 < C[C@H]1NCC2=C(N)[C@H]21 < C=N[C@H](C)[C@H]1C=C1N < C[C@H]1[NH2+]CC2=C([NH-])[C@H]21
0, 145 ± 2, 153 ± 2, 265 ± 3